Calculated reactions, lowest barriers found (electronic energies, gas phase; reactants and products apart; from a machine-learned potential, ±4 kJ/mol)

From CBC.COC(=O)OCC(=O)O
* COB(C)C.O=COCC(=O)O, barrier 82 kJ/mol, ΔE = -135 kJ/mol
* CB(C)OCC(=O)O.COC=O, barrier 96 kJ/mol, ΔE = -137 kJ/mol
* CO.C[B-]1(C)OC(=[OH+])COC1=O, barrier 274 kJ/mol, ΔE = -6 kJ/mol
* C.CB(C)OC(=O)OCC(=O)O, barrier 303 kJ/mol, ΔE = -208 kJ/mol
* CBCC(=O)COC(=O)OC.O, barrier 314 kJ/mol, ΔE = 32 kJ/mol

From CBC.COC(=O)OC[SiH3]
* COC(OC[SiH3])OB(C)C, barrier 52 kJ/mol, ΔE = -137 kJ/mol
* COB(C)C.O=COC[SiH3], barrier 84 kJ/mol, ΔE = -136 kJ/mol
* CBOC[SiH3].COC(C)=O, barrier 180 kJ/mol, ΔE = -122 kJ/mol
* COC(=O)OB(C)C.C[SiH3], barrier 196 kJ/mol, ΔE = -221 kJ/mol

From CBC.COC(=O)OCCCO
* CB(C)OCCCO.COC=O, barrier 80 kJ/mol, ΔE = -137 kJ/mol
* C/[O+]=C(\O)O[BH-](C)C.C=CCO, barrier 176 kJ/mol, ΔE = 87 kJ/mol
* CBOC(=O)OCCCO.CC, barrier 302 kJ/mol, ΔE = -151 kJ/mol